Calculated relative energies of isomers, kcal/mol (gas phase, electronic energies; best shapes found)

| isomer | energy |
|---|---|
| CC[C@H]1OC[C@@H](C)N=C1N | 0 |
| CCC(=O)/C(N)=N\C(C)C | 1 ± 1 |
| CC[C@H]1OC[C@@H](C)NC1=N | 2 ± 1 |
| C=C(C)/N=C(/N)C(O)CC | 9 ± 1 |
| C/C=C\C(N)=N/C(C)CO | 12 ± 1 |
| CC/C=C(\N)NC(C)C=O | 13 ± 1 |
| CCCOCC(C)N=C=N | 20 ± 1 |

| isomer | energy |
|---|---|
| C=CC(C)/C=C/C(C)=O | 0 |
| CC(=O)/C=C/C1(C)CC1 | 4 ± 1 |
| C=C[C@]1(C)C[C@@H]1C(C)=O | 5 ± 1 |
| C=C[C@H]1C[C@H]1/C=C(/C)O | 16 ± 1 |
| C=C1[C@H](/C=C(/C)O)[C@@H]1C | 25 ± 1 |
| C=CC(C)C=C=C(C)O | 26 ± 1 |

| isomer | energy |
|---|---|
| CC(=N)C(=O)C(C)(C)CCO | 0 |
| CC(=N)C(O)C(C)(C)CC=O | 1 ± 1 |
| CC(=N)C1OOCCC1(C)C | 55 ± 1 |
| C=C(C)CCOO/C=C(/C)N | 77 ± 1 |

| isomer | energy |
|---|---|
| CCC(Cl)/C(C)=N\SC | 0 |
| CC/C(=[NH+]\[S-])C(Cl)CC | 5 ± 1 |
| C=C(NSC)C(Cl)CC | 6 ± 1 |

| isomer | energy |
|---|---|
| C=C(C(=S)OC)N(C)C | 0 |
| CN(C)C1(C)COC1=S | 0 |
| COC1=C(N(C)C)CS1 | 15 ± 1 |
| C=[O+]/C([S-])=C(/C)N(C)C | 37 ± 2 |

| isomer | energy |
|---|---|
| CCC(C=N)(CC)CBr | 0 |
| C/C=C(\CBr)C(N)CC | 2 ± 1 |
| C/C=C(/CBr)C(C)CN | 4 ± 1 |
| CC[C@]1(CBr)[C@H](C)[C@H]1N | 8 ± 1 |
| CC[C@]1(CBr)[C-](C)[C@H]1[NH3+] | 75 ± 1 |

| isomer | energy |
|---|---|
| CCC1C=CNC(C)=C1 | 0 |
| CCC1C=C(C)N=CC1 | 3 ± 1 |
| C/C=C/C1CN=C(C)C1 | 3 ± 1 |
| CC[C@H]1[C@@H]2CN=C(C)[C@H]12 | 9 ± 1 |
| C=C1NC[C@H]2[C@H](CC)[C@@H]12 | 16 ± 1 |
| C=N/C(C)=C\C=C\CC | 23 ± 1 |

| isomer | energy |
|---|---|
| C[C@H](O)C(=O)[C@H](C)Cl | 0 |
| C/C(O)=C(\O)C(C)Cl | 8 ± 1 |
| C/C(Cl)=C(\O)C(C)O | 8 ± 1 |

| isomer | energy |
|---|---|
| C[C@H]1N[C@H](C)[C@H](C)O1 | 0 |
| C/C=N/[C@H](C)[C@H](C)O | 5 ± 1 |
| C[C@H]1NCCO[C@H]1C | 5 ± 1 |
| C=CN[C@H](C)[C@H](C)O | 11 ± 1 |

| isomer | energy |
|---|---|
| CC/C(F)=C(\C)N(C)C | 0 |
| CC[C@]1(F)C[C@@H]1N(C)C | 5 ± 1 |
| [CH2-]/C(=C(/F)CC)[NH+](C)C | 54 ± 1 |